Easiest reactions found, calculated (gas phase, electronic energies; products apart; closed-shell steps only)

Reactions of Cl[C@@]1(Br)[C@H]2CC[C@H]21

| product | barrier (kJ/mol) | reaction energy (kJ/mol) | kind |
|---|---|---|---|
| ClC1CCC=C1Br | 106 ± 9 | -144 ± 2 |  |
| C=CC(Cl)(Br)C=C | 273 ± 9 | -46 ± 2 |  |
| Cl[C@]12CC[C@H]1[C@@H]2Br | 352 ± 2 | -3 ± 2 |  |

* * *

Reactions of N[C@]1(F)O[C@H]1N=O

| product | barrier (kJ/mol) | reaction energy (kJ/mol) | kind |
|---|---|---|---|
| N=C(F)C(O)N=O | 118 ± 2 | -72 ± 2 |  |
| NC1(F)OC=[N+]1[O-] | 129 ± 2 | -22 ± 2 | [1,2] shift of a group |
| F.N=C1OC1N=O | 209 ± 2 | +80 ± 2 | loss of hydrogen fluoride |

* * *

Reactions of CNC1=NCC=C1

| product | barrier (kJ/mol) | reaction energy (kJ/mol) | kind |
|---|---|---|---|
| CNC1=CCC=N1 | 141 ± 2 | +24 ± 2 | [1,5] hydrogen shift |
| CNc1ccc[nH]1 | 177 ± 2 | -13 ± 2 | [1,5] hydrogen shift |
| C/N=C1\C=CCN1 | 229 ± 2 | +21 ± 2 | [1,3] hydrogen shift |
| C=CCN=C=NC | 401 ± 2 | +109 ± 2 |  |

* * *

Reactions of CCCC(C)N(N)CCC

| product | barrier (kJ/mol) | reaction energy (kJ/mol) | kind |
|---|---|---|---|
| C=C.CCCC(C)N(C)N | 358 ± 3 | +118 ± 3 | loss of ethylene |